Calculated reaction energies (gas phase, no zero-point energy; reactants and products apart; closed-shell steps only)

Start: C=C1OC1/C(F)=C\Cl

| product | reaction energy (kJ/mol) |
|---|---|
| O=C1CC1/C(F)=C\Cl | -43 ± 2 |
| C=C1OC=C(F)C1Cl | -119 ± 2 |
| C#CO/C=C(\F)CCl | 60 ± 2 |
| C#CC(O)/C(F)=C\Cl | -6 ± 2 |

* * *

Start: CC/C=C(C)/C(C)=N\PS

| product | reaction energy (kJ/mol) |
|---|---|
| CCC/C(C)=C(C)\N=P\S | -15 ± 3 |
| CCC/C(C)=C(C)\N=P/S | -21 ± 3 |
| C=C(NPS)/C(C)=C/CC | 5 ± 3 |

* * *

Start: CC/C=C1\CCCO1

| product | reaction energy (kJ/mol) |
|---|---|
| CC[C@H]1[C@H]2CCO[C@@H]12 | 62 ± 1 |
| CCC#CCCCO | 98 ± 1 |
| CCC=C=CCCO | 107 ± 1 |

* * *

Start: C=C(F)N=O.ClC1OC12CC2

| product | reaction energy (kJ/mol) |
|---|---|
| O/N=C(/F)C[C@H]1C[C@@]12O[C@H]2Cl | -178 ± 3 |
| O/N=C(/F)CC1(Cl)OC12CC2 | -182 ± 3 |
| C=C(F)[N+](=O)C(Cl)C1([O-])CC1 | -32 ± 3 |
| C/C(F)=N\O[C@H]1C[C@@]12O[C@H]2Cl | -134 ± 3 |

* * *

Start: O=C(O)C(=S)C(=O)C(F)CBr

| product | reaction energy (kJ/mol) |
|---|---|
| O=C=O.OC(=C=S)C(F)CBr | 18 ± 3 |
| Br.C=C(F)C(=O)C(=S)C(=O)O | 80 ± 3 |
| F.O=C(O)C(=S)C(=O)/C=C/Br | 43 ± 3 |
| O=C(C=S)C(F)CBr.O=C=O | -36 ± 3 |
| O=C(O)C(=S)/C(O)=C(\F)CBr | -1 ± 3 |

* * *

Start: CSCCP(C)Cl

| product | reaction energy (kJ/mol) |
|---|---|
| C/P=C/CSC.Cl | 161 ± 2 |
| C=PCCSC.Cl | 177 ± 2 |
| C=CP(C)Cl.CS | 101 ± 2 |
| C=S.CCP(C)Cl | 106 ± 2 |
| CSCCPCCl | 105 ± 2 |